Calculated barriers (gas phase, electronic energies; relative to separate molecules; from a machine-learned potential, ±0.7 kcal/mol)

Reactions of OC1NN1.ONCNCCl
1. C=NCNO.OC1N[NH2+]1.[Cl-]; Ea = 14 kcal/mol